Easiest calculated reactions found for COC(=O)c1ccc[nH]1, by partner (gas phase, no zero-point energy; reactants and products apart; closed-shell steps only; ±4 kJ/mol)

hydrogen bromide: COC(O)(Br)c1ccc[nH]1, barrier 65 kJ/mol, ΔE 45 kJ/mol
formic acid: COC(O)(OC=O)c1ccc[nH]1, barrier 70 kJ/mol, ΔE 43 kJ/mol
hydrogen chloride: COC(O)(Cl)c1ccc[nH]1, barrier 88 kJ/mol, ΔE 51 kJ/mol
1,3-butadiene: C=C[C@H]1C[C@H]2C=C[C@]1(C(=O)OC)N2, barrier 127 kJ/mol, ΔE 23 kJ/mol
cyclopentadiene: COC(=O)[C@]12NC=C[C@H]1[C@H]1C=C[C@@H]2C1, barrier 128 kJ/mol, ΔE -3 kJ/mol
vinyl alcohol: COC(=O)C1=CCC(CC=O)N1, barrier 161 kJ/mol, ΔE -14 kJ/mol
nitric acid: COC(=O)C1=C[C@H]2ON(O)O[C@H]2N1, barrier 169 kJ/mol, ΔE 61 kJ/mol
silane: COC(O[SiH3])c1ccc[nH]1, barrier 172 kJ/mol, ΔE -78 kJ/mol
boron trifluoride: CF.O=C(OB(F)F)c1ccc[nH]1, barrier 232 kJ/mol, ΔE 62 kJ/mol